Easiest reactions found, calculated (gas phase, electronic energies; from a machine-learned potential, ±0.6 kcal/mol)

From O=C1BCCC2NN12
* [O+]#C[BH-]1CCC2NN12, Ea = 16 kcal/mol, reaction energy -19 kcal/mol  ([1,2] shift of a group)